Calculated relative energies of isomers, eV (gas phase, electronic energies; best shapes found; machine-learned potential)

isomer,energy
OC1COCSC1,0.00
OCC1COCS1,0.15 ± 0.02
SC1COCOC1,0.36 ± 0.02
C=C(CO)SCO,0.58 ± 0.02
O/C=C/COCS,0.83 ± 0.02
OC/C=C/OCS,0.89 ± 0.02
C=[O+]CC([S-])CO,3.06 ± 0.09

isomer,energy
C=C(S)/C(C[SiH2]C)=C(\C)C=S,0.00
C=C(S)C(=C/[SiH2]C)/C(C)=C/S,0.11 ± 0.03
C[SiH2]C1C(S)=C(C)/C1=C(/C)S,0.15 ± 0.03
C[SiH2][C@@H]1/C(=C(/C)S)[C@]2(C)S[C@H]12,0.25 ± 0.03
C=C(S)C1=C(C)[C@H](S)[C@@H]1[SiH2]C,0.30 ± 0.03